Calculated reactions, lowest barriers found (gas phase, electronic energies; products apart; closed-shell steps only; machine-learned potential)

From CC(=O)CC(=N)OCS

| product | barrier (kcal/mol) | reaction energy (kcal/mol) | kind |
|---|---|---|---|
| C=S.CC(=O)CC(N)=O | 41 ± 1 | 3 ± 1 |  |
| C=S.CC(=O)CC(=N)O | 51 ± 1 | 15 ± 1 |  |
| CC(=O)/C=C(\N)OCS | 60 ± 1 | -3 ± 1 | [1,3] hydrogen shift |
| CC(=O)CC#N.OCS | 63 ± 1 | 11 ± 1 |  |
| C/C(O)=C/C(=N)OCS | 69 ± 1 | 0 ± 1 | [1,3] hydrogen shift |
| C=C(O)CC(=N)OCS | 73 ± 1 | 13 ± 1 | [1,3] hydrogen shift |
| CC(C)=O.N#COCS | 110 ± 1 | 26 ± 1 | loss of acetone |

From COC(=N)CBr

| product | barrier (kcal/mol) | reaction energy (kcal/mol) | kind |
|---|---|---|---|
| CNC(=O)CBr | 57 ± 1 | -17 ± 1 | [1,3] shift of a group |
| CO/C(N)=C\Br | 68 ± 1 | 16 ± 1 | [1,3] hydrogen shift |
| CO/C(N)=C/Br | 70 ± 1 | 11 ± 1 | [1,3] hydrogen shift |
| Br.COC1=NC1 | 74 ± 1 | 50 ± 1 | loss of hydrogen bromide |
| COCC(=N)Br | 76 ± 1 | 12 ± 1 |  |
| CO.N=C=CBr | 79 ± 1 | 43 ± 1 | loss of methanol |
| C=O.N[C]CBr | 86 ± 1 | 53 ± 1 | loss of formaldehyde |

From C#CCCC(=N)OCCO

| product | barrier (kcal/mol) | reaction energy (kcal/mol) | kind |
|---|---|---|---|
| C#CCCC1(N)OCCO1 | 43 ± 1 | -2 ± 1 |  |
| C#CCCC(N)=O.C=CO | 53 ± 1 | 1 ± 1 |  |
| C#CC/C=C(/N)OCCO | 75 ± 1 | 15 ± 1 | [1,3] hydrogen shift |
| C=C1CCC(OCCO)=N1 | 84 ± 2 | -30 ± 1 |  |
| C#CCC.N=C1OCCO1 | 98 ± 1 | 10 ± 1 |  |
| C#CCCC(=N)OC.C=O | 100 ± 1 | 22 ± 1 | loss of formaldehyde |
| C#CCC.N#COCCO | 110 ± 1 | 30 ± 1 |  |

From CP(C)CC(=N)OCC=O

| product | barrier (kcal/mol) | reaction energy (kcal/mol) | kind |
|---|---|---|---|
| CP(C)CC(N)=O.[C]1CO1 | 68 ± 1 | 60 ± 1 |  |
| C=C=O.CP(C)CC(N)=O | 70 ± 1 | -1 ± 1 | loss of ketene |
| CP(C)C=C=N.O=CCO | 83 ± 1 | 33 ± 1 |  |
| CP(C)C.N#COCC=O | 109 ± 1 | 32 ± 1 |  |

From COCCOC(=N)Cc1ccccc1

| product | barrier (kcal/mol) | reaction energy (kcal/mol) | kind |
|---|---|---|---|
| C=C1C=CC=CC1.COCCOC#N | 76 ± 1 | 60 ± 1 |  |
| COCCOC#N.Cc1ccccc1 | 105 ± 1 | 27 ± 1 |  |
| COCCOC1=N[C@@H]2C=CC=C[C@H]2C1 | 109 ± 1 | 28 ± 1 |  |

From CC(=O)NCOC(=N)Cc1cccs1

| product | barrier (kcal/mol) | reaction energy (kcal/mol) | kind |
|---|---|---|---|
| C=NC(C)=O.NC(=O)Cc1cccs1 | 28 ± 1 | 15 ± 1 |  |
| C=NC(C)=O.N=C(O)Cc1cccs1 | 54 ± 1 | 27 ± 1 |  |
| C.N=C(Cc1cccs1)OCN=C=O | 89 ± 1 | 19 ± 1 | loss of methane |
| CC(=O)NCOC#N.Cc1cccs1 | 106 ± 1 | 29 ± 1 |  |